Calculated reactions (gas phase, electronic energies; relative to separate molecules; from a machine-learned potential, ±0.9 kcal/mol)

reactant: C1N[C:1]2=[C:2](C2)O1.O=C[c:3]1cc[cH:4]o1
product: O=C[C@@:3]12C=C[C@@H:4](O1)[C@@:2]13C[C@:1]12NCO3
bonds: formed C1–C3, C2–C4
barrier: 1.5 kcal/mol

reactant: C(c1occ[cH:4]1)=[O:3].C1N[C:1]2=[C:2](C2)O1
product: C1=C[C@@H:4]2C(=C[O:3][C@:1]34C[C@@:2]32OCN4)O1
bonds: formed C1–O3, C2–C4
barrier: 10.8 kcal/mol

reactant: C1C2=C1[NH:1]CO2.c1coc([CH:3]=[O:2])c1
product: c1coc([CH:3]([N:1]2COC3=C2C3)[OH:2])c1
bonds: broken N1–H4; formed N1–C3, H4–O2
barrier: 34.4 kcal/mol